FC(F)(F)OC1=CC1 with 6 partners: lowest computed barriers found (electronic energies, gas phase; reactants and products apart; ±0.9 kcal/mol)

| partner | products | barrier (kcal/mol) | reaction energy (kcal/mol) |
|---|---|---|---|
| cyclopentadiene | FC(F)(F)O[C@@]12C[C@@H]1[C@@H]1C=C[C@H]2C1 | 9.6 | -50.7 |
| performic acid | FC(F)(F)O[C@@]12C[C@@H]1O2.O=CO | 18.2 | -47.6 |
| imidazole | FC(F)(F)OC1(C2C=NC=N2)CC1 | 39.0 | -35.7 |
| ammonia | [NH3+]C1C[C-]1OC(F)(F)F | 31.7 | 21.8 |
| isoprene | CC1=CC[C@@H]2C[C@]2(OC(F)(F)F)C1 | 15.1 | -75.3 |
| methanethiol | C[SH+]C1C[C-]1OC(F)(F)F | 35.4 | 29.3 |